Loss of ethanol, calculated (gas phase, electronic energies; products apart; closed-shell steps only)

barrier, reaction energy in kcal/mol
CCOC(C)(S)C(C)=O>>CC(=O)C(C)=S.CCO  37.8 ± 0.6  +14.5 ± 0.7
CCOC(O)(O)F>>CCO.O=C(O)F  44.0 ± 0.5  +6.3 ± 0.5
CCOC(C)(S)C(C)=O>>C=C(S)C(C)=O.CCO  63.6 ± 0.7  +15.0 ± 0.6
CCOCC1CCO1>>C=C1CCO1.CCO  79.6 ± 0.4  +12.0 ± 0.3